Lowest calculated barriers found (gas phase, no zero-point energy; reactants and products apart; closed-shell steps only)

CCCC(S)(/C=C/N=N)CC
* CC[C@H]1[C@@H](/C=N\N)[C@]1(S)CC, Ea = 231 ± 3 kJ/mol, energy change 7 ± 3 kJ/mol
* CCCC(S)(C=C=NN)CC, Ea = 282 ± 3 kJ/mol, energy change 40 ± 3 kJ/mol
* C=CC(S)(CC)CCC.N#N, Ea = 326 ± 3 kJ/mol, energy change -199 ± 3 kJ/mol
* CC.CCCC(=S)/C=C/N=N, Ea = 333 ± 3 kJ/mol, energy change 76 ± 3 kJ/mol
* CCC.CCC(=S)/C=C/N=N, Ea = 336 ± 3 kJ/mol, energy change 70 ± 3 kJ/mol
* CCC[C@]1(S)C[C@@H](N=N)[C@@H]1C, Ea = 348 ± 9 kJ/mol, energy change 15 ± 3 kJ/mol


C=CO.CSc1ccc[nH]1
* CSC1=CCC(CC=O)N1, Ea = 155 ± 3 kJ/mol, energy change -41 ± 3 kJ/mol
* CSC1=CC(CC=O)CN1, Ea = 159 ± 3 kJ/mol, energy change -31 ± 3 kJ/mol
* CSC1=N[C@H]([C@H](C)O)C=C1, Ea = 185 ± 3 kJ/mol, energy change -73 ± 3 kJ/mol
* CSC1=C[C@H]([C@@H](C)O)C=N1, Ea = 188 ± 3 kJ/mol, energy change -30 ± 3 kJ/mol
* CS[C@H]1C=C[C@H](/C=C\O)N1, Ea = 262 ± 3 kJ/mol, energy change 15 ± 3 kJ/mol